Calculated relative energies of isomers, kcal/mol (gas phase, electronic energies; best shapes found; from a machine-learned potential, ±0.7 kcal/mol)

CC1CNC2=C1CCNC2 < C=C1NCC(C)=C1CCN < C=C1NC[C@]2(C)NCC[C@@H]12 < C=C1NC[C@H](C)[C@]12C[C@@H]2N < C=C(C)/C(CCN)=C1/CN1
0.0, 4.9, 12.5, 17.8, 45.7

CCC(BC(Cl)OC)=C=O < COC(Cl)BC1=C(O)CC1 < CO[C@H](Cl)B[C@@H]1CCC1=O < C=C(O)C(=C)BC(Cl)OC < C[O+](BC1=C([O-])CC1)CCl
0.0, 19.0, 21.0, 25.5, 32.9

N=C1CCC2CNB(N)N12 < N#CCCC1CNB(N)N1 < CCC1CNB(N)N1C#N < N=CCCC1=NB(N)NC1 < N=CC1CCC(=N)N1BN < N=C1CC[C-]2C[NH2+]B(N)N12
0.0, 7.9, 9.4, 25.2, 32.6, 76.0

C=C1[Si@H](Br)[C@@H](O)C[SiH2]C1(C)C < CC(C)=C(C)[SiH2]C[C@@H]1O[Si@H]1Br < CC1(C)[Si@H]2C[C@H](O)[Si@@H](Br)[C@]21C < C=C([SiH2]Br)C(C)(C)[SiH2]CC=O < C=C([SiH](Br)C=O)C(C)(C)[SiH2]C < C=C(O)[SiH](Br)C(=C)C(C)(C)[SiH3] < C/C(=[SiH]/Br)C(C)(C)[SiH2]CC=O < C/C(=[SiH]/Br)C(C)(C)[SiH2]/C=C/O < CC1(C)[SiH2]C[C@@H]2OC[C@@H]1[Si@@H]2Br
0.0, 10.4, 10.9, 13.3, 14.7, 22.9, 33.9, 40.4, 76.2